Ring closure (ring of 4), calculated reaction energy (gas phase, no zero-point energy; closed-shell steps only; ±0.7 kcal/mol)

(reaction energy; kcal/mol)
C=C(C)C(=C=N)C(C)(C)S | CC1=C(C(C)(C)S)C(=N)C1 | -8
C/C=C(S)/C(C)=C(/C)C(C)F | CC1=C(S)[C@H](C)[C@]1(C)[C@@H](C)F | +3
C=C(C)/C(C)=C/C(C)(N)O | CC1=C(C)[C@H]([C@@](C)(N)O)C1 | +2
C=[C-][n+]1nc(N=C)ns1 | C=NC1=NSN2[C]CN12 | +32
C=C(/C=C/CS)OC | COC1=CC(CS)C1 | +9
[NH2+]=C(F)C12OC1([S-])O2 | N[C@]1(F)S[C@@]23O[C@]21O3 | +69